Calculated reaction path (electronic energies, gas phase; ±0.7 kcal/mol)

CC=C=C(CCBr)C(C)(C)O → CC(C)=O.CCC#CCCBr (loss of acetone)

Start (Å)
C 2.5 -0.2 2.4
C 1.0 -0.3 2.2
C 0.5 -0.1 1.0
C -0.1 0.2 -0.2
C -0.6 1.5 -0.5
C -0.9 2.4 0.7
Br -2.4 1.7 1.7
C -0.2 -1.0 -1.2
C -1.7 -1.4 -1.3
C 0.3 -0.5 -2.6
O 0.6 -2.1 -0.8
H 3.0 0.2 1.5
H 2.7 0.6 3.2
H 3.0 -1.1 2.8
H 0.4 -0.7 3.0
H -1.6 1.4 -1.1
H 0.1 2.0 -1.1
H -1.2 3.4 0.4
H -0.1 2.5 1.4
H -2.0 -1.8 -0.3
H -1.8 -2.2 -2.0
H -2.3 -0.6 -1.5
H -0.3 0.3 -2.9
H 1.3 -0.2 -2.5
H 0.2 -1.3 -3.3
H 0.6 -2.2 0.1

Saddle point (Å), 43.9 kcal/mol above the start
C 2.7 -0.7 1.9
C 1.2 -0.8 1.8
C 0.5 0.2 1.1
C -0.1 0.6 0.1
C -0.8 1.8 -0.5
C -1.4 2.7 0.5
Br -2.8 1.9 1.5
C -0.2 -1.1 -1.0
C -1.7 -1.3 -1.0
C 0.4 -0.5 -2.3
O 0.6 -2.0 -0.4
H 3.2 -0.3 1.0
H 3.0 -0.1 2.7
H 3.1 -1.7 2.1
H 0.7 -1.3 2.6
H -1.6 1.5 -1.2
H -0.0 2.3 -1.1
H -1.8 3.6 0.1
H -0.6 3.0 1.3
H -2.0 -1.6 0.0
H -1.9 -2.2 -1.6
H -2.3 -0.5 -1.3
H -0.2 0.3 -2.7
H 1.4 -0.2 -2.1
H 0.4 -1.3 -3.0
H 0.9 -1.6 0.8

Product (Å), +6.1 kcal/mol from the start
C 2.7 -0.7 1.5
C 1.2 -0.6 1.9
C 0.6 0.4 1.1
C 0.1 1.3 0.5
C -0.5 2.4 -0.3
C -1.7 3.0 0.4
Br -3.2 1.8 0.6
C -0.1 -1.9 -1.2
C -1.5 -1.9 -0.7
C 0.2 -1.0 -2.4
O 0.8 -2.5 -0.6
H 2.8 -1.0 0.5
H 3.2 0.2 1.7
H 3.2 -1.5 2.1
H 1.1 -0.4 2.9
H -0.8 2.1 -1.3
H 0.2 3.2 -0.4
H -2.1 3.9 -0.1
H -1.5 3.3 1.4
H -1.6 -2.5 0.1
H -2.2 -2.2 -1.6
H -1.8 -0.9 -0.5
H -0.1 -0.0 -2.3
H 1.3 -1.0 -2.6
H -0.3 -1.4 -3.3
H 0.7 -1.6 1.7

Changing bonds at start, saddle and product (Å; atoms numbered as listed): C4–C8 1.53, 2.00, 3.61; O11–H26 0.96, 1.32, 2.50; C2–H26 2.81, 1.29, 1.09


COC(=O)C(C)(C)CN → C=N.COC(O)=C(C)C

Start (Å)
C -1.5 2.3 -1.5
O -0.4 1.4 -1.2
C -0.5 0.8 0.0
O -1.4 1.0 0.8
C 0.5 -0.3 0.3
C 1.8 0.0 -0.5
C 0.8 -0.4 1.8
C -0.1 -1.6 -0.2
N -1.2 -2.1 0.4
H -1.5 3.1 -0.7
H -2.4 1.8 -1.5
H -1.2 2.7 -2.4
H 2.2 1.0 -0.3
H 2.6 -0.7 -0.3
H 1.6 -0.0 -1.6
H 1.5 -1.2 2.0
H 1.3 0.6 2.1
H -0.1 -0.5 2.4
H 0.7 -2.4 -0.2
H -0.3 -1.5 -1.3
H -2.0 -1.4 0.5
H -1.0 -2.4 1.4

Saddle point (Å), 53.0 kcal/mol above the start
C -1.7 1.8 -1.6
O -0.4 1.4 -1.2
C -0.3 0.8 0.1
O -1.4 0.7 0.7
C 0.8 0.1 0.4
C 2.0 0.1 -0.5
C 1.0 -0.3 1.8
C -0.4 -1.7 -0.2
N -1.5 -1.7 0.5
H -2.1 2.6 -0.9
H -2.4 1.0 -1.7
H -1.5 2.3 -2.6
H 2.7 1.0 -0.3
H 2.6 -0.8 -0.4
H 1.7 0.3 -1.5
H 1.5 -1.3 1.9
H 1.7 0.4 2.3
H 0.1 -0.3 2.4
H 0.5 -2.3 -0.0
H -0.5 -1.4 -1.3
H -1.7 -0.4 0.7
H -1.3 -2.2 1.4

Product (Å), +40.8 kcal/mol from the start
C -1.3 1.1 -1.5
O -0.2 0.3 -1.0
C -0.0 0.3 0.3
O -1.1 -0.1 1.1
C 1.1 0.7 0.9
C 2.2 1.3 0.0
C 1.4 0.7 2.3
C -1.4 -2.7 -1.3
N -2.1 -2.3 -0.3
H -1.0 2.2 -1.3
H -2.2 0.9 -1.0
H -1.3 0.9 -2.6
H 2.5 2.3 0.4
H 3.1 0.7 0.1
H 2.0 1.3 -1.0
H 2.3 0.1 2.6
H 1.5 1.7 2.7
H 0.5 0.2 2.9
H -1.6 -3.6 -1.9
H -0.6 -2.0 -1.7
H -1.5 -0.8 0.6
H -2.8 -3.0 -0.1

Bond lengths, start to saddle to product (Å; atoms in order): C5–C8 1.55, 2.29, 4.79; N9–H21 1.01, 1.37, 1.86; O4–H21 2.53, 1.13, 0.98